Computed reactions, easiest found (gas phase, no zero-point energy; from a machine-learned potential)

{"reactant": "C[C+](C)c1ccccc1", "reactions_ev": [{"product": "C=C(C)C1C=C[CH+]C=C1", "reaction_energy": 1.34, "barrier": 2.08, "error": 0.02}, {"product": "C[C+](C)[C@]12C=C[C@@H]1C=C2", "reaction_energy": 3.27, "barrier": 3.62, "error": 0.02, "type": "ring closure (ring of 4)"}, {"product": "CC1=C2[CH+]C=C[C@@H](C)[C@@H]12", "reaction_energy": 3.13, "barrier": 5.21, "error": 0.02}]}


{"reactant": "C[CH+]CC1CO1", "reactions_ev": [{"product": "CC[CH+]C1CO1", "reaction_energy": -0.13, "barrier": 0.17, "error": 0.01, "type": "[1,2] hydrogen shift"}, {"product": "CC1CC=[O+]C1", "reaction_energy": -2.32, "barrier": 0.26, "error": 0.01, "type": "[1,3] shift of a group"}, {"product": "CCCC1C=[O+]1", "reaction_energy": -0.18, "barrier": 0.5, "error": 0.01, "type": "[1,4] hydrogen shift"}, {"product": "CCCC1=[O+]C1", "reaction_energy": -0.64, "barrier": 0.75, "error": 0.01, "type": "[1,3] hydrogen shift"}, {"product": "C[C+](C)C1CO1", "reaction_energy": -0.66, "barrier": 0.88, "error": 0.01}]}